Computed reactions, easiest found (electronic energies, gas phase; products apart; closed-shell steps only; from a machine-learned potential)

{
  "reactant": "CS/N=C(\\C)C=O",
  "reactions_kj_mol": [
    {
      "product": "C=C(C=O)[N-][SH+]C",
      "barrier": 232,
      "reaction_energy": 195,
      "error": 2,
      "type": "[1,4] hydrogen shift"
    },
    {
      "product": "C[C]NSC.[C-]#[O+]",
      "barrier": 280,
      "reaction_energy": 196,
      "error": 2,
      "type": "loss of carbon monoxide"
    },
    {
      "product": "C.C=C(C=O)N=S",
      "barrier": 334,
      "reaction_energy": 189,
      "error": 9,
      "type": "loss of methane"
    }
  ]
}